Calculated barriers (gas phase, no zero-point energy)

{
 "reactant": "CC[C@@](N)(P)O[C@@H](C)S",
 "reactions_kcal_mol": [
  {
   "product": "CC=S.CCC(N)(O)P",
   "barrier": 39.4,
   "error": 0.6
  },
  {
   "product": "CCC(=N)OC(C)S.P",
   "barrier": 47.0,
   "error": 0.7
  },
  {
   "product": "CC(O)S.CCC(=N)P",
   "barrier": 48.4,
   "error": 0.6
  },
  {
   "product": "CCC(=P)OC(C)S.N",
   "barrier": 51.4,
   "error": 0.6,
   "type": "loss of ammonia"
  },
  {
   "product": "C=COC(N)(P)CC.S",
   "barrier": 59.8,
   "error": 0.6,
   "type": "loss of hydrogen sulfide"
  },
  {
   "product": "C.CCC(N)(P)OC=S",
   "barrier": 89.7,
   "error": 2.1,
   "type": "loss of methane"
  }
 ]
}


{
 "reactant": "BC(N)=C=C(C)N",
 "reactions_kcal_mol": [
  {
   "product": "BC([NH3+])=C=C(C)[NH-]",
   "barrier": 39.2,
   "error": 0.5,
   "type": "[1,5] hydrogen shift"
  },
  {
   "product": "BC(=N)/C=C(\\C)N",
   "barrier": 47.7,
   "error": 0.5,
   "type": "[1,3] hydrogen shift"
  },
  {
   "product": "B/C([NH3+])=[C-]/C(=C)N",
   "barrier": 51.9,
   "error": 0.5,
   "type": "[1,5] hydrogen shift"
  }
 ]
}


{
 "reactant": "C=C1CCC1(N)F",
 "reactions_kcal_mol": [
  {
   "product": "C=C1CCC1=N.F",
   "barrier": 43.9,
   "error": 0.5,
   "type": "loss of hydrogen fluoride"
  },
  {
   "product": "C=C1CC=C1N.F",
   "barrier": 47.9,
   "error": 0.5,
   "type": "loss of hydrogen fluoride"
  },
  {
   "product": "C=CCCC(=N)F",
   "barrier": 77.0,
   "error": 2.1
  },
  {
   "product": "C[C@@]12CC[C@]1(F)N2",
   "barrier": 77.6,
   "error": 0.5
  },
  {
   "product": "C=C1CC=C1F.N",
   "barrier": 79.3,
   "error": 0.5,
   "type": "loss of ammonia"
  },
  {
   "product": "C=C(CC)C(=N)F",
   "barrier": 90.0,
   "error": 0.5
  }
 ]
}


{
 "reactant": "C[C@@H]1CCN[C@@H]1NS",
 "reactions_kcal_mol": [
  {
   "product": "CC(/C=N/S)CCN",
   "barrier": 43.4,
   "error": 0.6
  },
  {
   "product": "CCCCN/C=N/S",
   "barrier": 90.7,
   "error": 0.6
  }
 ]
}


{
 "reactant": "C/C(=N\\S)C(C)CS",
 "reactions_kcal_mol": [
  {
   "product": "C/C=C(/C)NS.C=S",
   "barrier": 38.3,
   "error": 0.6
  },
  {
   "product": "C/C=C(\\C)NS.C=S",
   "barrier": 39.3,
   "error": 0.6
  },
  {
   "product": "C[C@@H]1CS[C@@]1(C)NS",
   "barrier": 42.0,
   "error": 0.6
  },
  {
   "product": "C/C(CS)=C(\\C)NS",
   "barrier": 66.9,
   "error": 0.6,
   "type": "[1,3] hydrogen shift"
  },
  {
   "product": "C=S.CC/C(C)=N/S",
   "barrier": 81.1,
   "error": 0.6
  }
 ]
}


{
 "reactant": "CCOC1(C)C=C(C)NC1",
 "reactions_kcal_mol": [
  {
   "product": "CC1=CC(C)NC1.CC=O",
   "barrier": 46.1,
   "error": 0.7,
   "type": "loss of acetaldehyde"
  },
  {
   "product": "C=[NH+][C-](C)/C=C(\\C)OCC",
   "barrier": 58.1,
   "error": 0.7,
   "type": "ring opening"
  }
 ]
}


{
 "reactant": "CC1=NC(C)(O)C(=N)N1",
 "reactions_kcal_mol": [
  {
   "product": "CC(=N)NC(=N)C(C)=O",
   "barrier": 50.0,
   "error": 0.6
  },
  {
   "product": "CC1=NC(C)(O)C(N)=N1",
   "barrier": 53.4,
   "error": 0.7,
   "type": "[1,3] hydrogen shift"
  },
  {
   "product": "CC1=NC(=N)C(C)=N1.O",
   "barrier": 61.5,
   "error": 0.6,
   "type": "loss of water"
  },
  {
   "product": "CC(=N)/N=C(/C)O.[C-]#[NH+]",
   "barrier": 76.7,
   "error": 0.6,
   "type": "retro-[4+1] cycloaddition"
  }
 ]
}


{
 "reactant": "CC1(C)CSC(N)(O)C1",
 "reactions_kcal_mol": [
  {
   "product": "CC(C)(CS)CC(N)=O",
   "barrier": 28.1,
   "error": 0.6
  },
  {
   "product": "CC1(C)CSC(=O)C1.N",
   "barrier": 39.2,
   "error": 0.6,
   "type": "loss of ammonia"
  },
  {
   "product": "CC1(C)CSC(=N)C1.O",
   "barrier": 50.3,
   "error": 0.6,
   "type": "loss of water"
  },
  {
   "product": "CC1(C)C=C(N)SC1.O",
   "barrier": 52.4,
   "error": 0.6,
   "type": "loss of water"
  }
 ]
}